Loss of propene, calculated (gas phase, electronic energies; closed-shell steps only; machine-learned potential)

(barrier; kcal/mol)
CC(C)/C=C\Cl>>C=CC.C=CCl  84.7 ± 2.0
CB(/C([SiH3])=C\O)C(C)C>>C=CC.CB/C([SiH3])=C\O  37.1 ± 0.6
COCC=C=C(C)C(C)C>>C=CC.CC#CCCOC  60.3 ± 0.4
CCCC(=O)/N=C\Cl>>C=CC.O=C=NCCl  50.4 ± 0.6
C#C/C(=C(/C)C=C)C(C)C>>C=C=C=C(C)C=C.C=CC  64.8 ± 0.4
B/C(=C\PO)CC(C)C>>BC(=C)CPO.C=CC  57.3 ± 0.6
CCCC(C)/C=C/C(C)C>>C/C=C/CC(C)C.C=CC  59.2 ± 0.4
CCCO/C(=N\P)NC>>C=CC.CN/C(O)=N/P  67.2 ± 0.6
C=CC/C=C/Cl>>C#CCl.C=CC  77.1 ± 0.4
C/C=C(/C)C(Cl)OCCC>>C/C=C(/C)C(O)Cl.C=CC  73.3 ± 0.7